Calculated reaction energies (gas phase, no zero-point energy; reactants and products apart; closed-shell steps only; from a machine-learned potential)

CC[C@]1(C)CC(=C=S)[CH2:1][C@@H:2]1[OH:3]>>CCC1(C)CC(=C=S)[CH:1]=[CH:2]1.[OH2:3]
broken C1-H4, C2-O3; formed O3-H4
energy change +40 ± 3 kJ/mol

CC[C@:1]1(C)CC(=C=S)C[C@@H:2]1[OH:3]>>CC[CH:1](C)CC(=C=S)C[CH:2]=[O:3]
broken C1-C2, O3-H4; formed C1-H4
energy change +37 ± 3 kJ/mol

CC[C@]1(C)CC(=C=S)[CH2:1][C@@H:2]1[OH:3]>>CCC(C)(CC(=C=S)[CH3:1])[CH:2]=[O:3]
broken C1-C2, O3-H4; formed C1-H4
energy change +29 ± 3 kJ/mol

C[C@H:4]1CCOC[C@@H:3]1[O:2]C#[CH:1]>>C(=[CH2:1])=[O:2].C[C:4]1=[CH:3]COCC1
broken O2-C3, C4-H5; formed C1-H5
energy change -71 ± 2 kJ/mol

C[C@H]1CCO[CH2:4][C@@H:3]1[O:2]C#[CH:1]>>C(=[CH2:1])=[O:2].CC1CCO[CH:4]=[CH:3]1
broken O2-C3, C4-H5; formed C1-H5
energy change -81 ± 2 kJ/mol

C#CO[C@H]1C[O:1][CH2:2][CH2:3][C@@H]1C>>C#CO[C@@H](C[OH:1])[C@@H](C)[CH:3]=[CH2:2]
broken O1-C2, C3-H4; formed O1-H4
energy change +59 ± 2 kJ/mol

C#CO[C@@H:1]1[C@@H](C)CC[O:3][CH2:2]1>>C#CO[C:1](C(C)CC[OH:3])=[CH2:2]
broken C1-H4, C2-O3; formed O3-H4
energy change +51 ± 2 kJ/mol

CC[C@@](Cl)(Br)[C@](F)(Cl)[C@@H:1]([OH:2])[Cl:3]>>CC[C@@](Cl)(Br)[C@](F)(Cl)[CH:1]=[O:2].[ClH:3]
broken C1-Cl3, O2-H4; formed Cl3-H4
energy change +29 ± 3 kJ/mol

CC[C@@](Cl)(Br)[C@:1](F)([Cl:2])[C@@H:3](O)Cl>>CCC(Cl)(Br)/[C:1](F)=[C:3](/O)Cl.[ClH:2]
broken C1-Cl2, C3-H4; formed Cl2-H4
energy change +70 ± 3 kJ/mol

C[CH2:1][C@@:2](Br)([C@](F)(Cl)[C@@H](O)Cl)[Cl:3]>>C/[CH:1]=[C:2](/Br)[C@](F)(Cl)[C@@H](O)Cl.[ClH:3]
broken C1-H4, C2-Cl3; formed Cl3-H4
energy change +44 ± 3 kJ/mol

CC[C@@](Cl)(Br)[C@@:1](Cl)([F:2])[C@@H:3](O)[Cl:4]>>CC[C@@](Cl)(Br)[C:1](Cl)([C@H:3](O)[F:2])[Cl:4]
broken C1-F2, C3-Cl4; formed C1-Cl4, F2-C3
energy change -13 ± 3 kJ/mol

CC[C@@:1](Cl)([Br:2])[C@:3](F)(Cl)[C@@H:4](O)Cl>>CC[C@@:1](Cl)([C@@:3](F)(Cl)[Br:2])[C@@H:4](O)Cl
broken C1-Br2, C3-C4; formed C1-C4, Br2-C3
energy change +6 ± 3 kJ/mol

CC[C@@](Cl)(Br)[C@@:1](Cl)([F:2])[C@@H:3](O)Cl>>CCC(Cl)(Br)/[C:1](Cl)=[C:3](\O)Cl.[FH:2]
broken C1-F2, C3-H4; formed F2-H4
energy change +40 ± 3 kJ/mol

C1CO[C:3](=[O:2])O1.CNC1CC[PH:1]1>>CNC1CC[P:1]1[O:2][CH:3]1OCCO1
broken P1-H4; formed P1-O2, H4-C3
energy change -32 ± 4 kJ/mol

CNC1CC[PH:1]1.O=[C:2]1OCC[O:3]1>>CNC1CC[P:1]1[C:2](=O)OCC[OH:3]
broken P1-H4, C2-O3; formed P1-C2, H4-O3
energy change -21 ± 4 kJ/mol

C=[N:1]C1([SH:2])CSC=C1C#N>>C=[NH+:1]C1([S-:2])CSC=C1C#N
broken S2-H3; formed N1-H3
energy change +83 ± 3 kJ/mol

N#CC1=[CH:4]SC[C:3]1(S)[N:2]=[CH2:1]>>N#CC1=[C:3](S)CS[CH2:4]1.[CH:1]#[N:2]
broken C1-H5, N2-C3; formed C4-H5
energy change +4 ± 3 kJ/mol

S[C:2]1(N=[CH2:1])CSC=[C:3]1C#[N:4]>>S/[C:2]1=N\[CH2:1][N:4]=C=[C:3]=CSC1
broken C2-C3; formed C1-N4
energy change +176 ± 3 kJ/mol

C=NC1([SH:1])CSC=C1[C:2]#[N:3]>>C=NC12CSC=C1[C:2](=[NH:3])[S:1]2
broken S1-H4; formed S1-C2, N3-H4
energy change +68 ± 3 kJ/mol

C=NC1([SH:1])CS[CH:2]=[C:3]1C#N>>C=N[C@]12CS[CH2:2][C@@:3]1(C#N)[S:1]2
broken S1-H4; formed S1-C3, C2-H4
energy change -1 ± 3 kJ/mol

C1=C([C:4]#[N:5])[C:2](N=[CH2:1])([SH:3])CS1>>C1=C2[C:2](=N[CH2:1][N:5]=[C:4]2[SH:3])CS1
broken C2-S3; formed C1-N5, S3-C4
energy change -63 ± 3 kJ/mol

S/C=C/N=[NH:2].S=C1S[CH:1]=C1Cl>>[S-]C1=C(Cl)[CH:1](/[NH+:2]=N\C=C\S)S1
formed C1-N2
energy change -4 ± 9 kJ/mol

N=N/[CH:3]=C/[SH:4].S=C1S[CH:1]=[C:2]1Cl>>N=N[C@H:3](C=[S:4])[C@@H:1]1SC(=S)[C@H:2]1Cl
broken S4-H5; formed C1-C3, C2-H5
energy change -126 ± 3 kJ/mol